Ring closure (ring of 6), calculated (electronic energies, gas phase; ±0.7 kcal/mol)

reaction energy in kcal/mol
- C#C/C(=C\N=C)CC → CCC1=C=CCN=C1: +7
- O=C(Cl)N=C=C=C=CS → S/C=C1/C#CN=C(Cl)O1: +35
- C#C/C(C=O)=C(\C)C=S → C#CC1=COSC=C1C: +8
- C=C(C)/C(C)=C(/C)C#CF → CC1=C=C(F)CC(C)=C1C: -15